Lowest calculated barriers found (electronic energies, gas phase; products apart; closed-shell steps only; from a machine-learned potential, ±3 kJ/mol)

reaction, reaction energy, barrier (kJ/mol)
CCC(C)(C)/C(=N/C)N(C)C -> C.C=N/C(=N/C)C(C)(C)CC | 38 | 311